Calculated reactions, lowest barriers found (gas phase, electronic energies; products apart; from a machine-learned potential, ±0.6 kcal/mol)

reaction, barrier, reaction energy (kcal/mol)
C=COC(N)(S)CCN>>C=COC([NH3+])([S-])CCN  23  8
C=COC(N)(S)CCN>>CC=O.NCCC(N)=S  24  -16
C=COC(N)(S)CCN>>CC=O.N=C(S)CCN  32  -2
C=COC(N)(S)CCN>>C=CO.N=C(S)CCN  41  8
C=NC(=O)C(=O)SC=O>>C=NC(=O)C(=O)OC=S  22  5
C=NC(=O)C(=O)SC=O>>O=C1SC2OCN=C1O2  47  22
C=NC(=O)C(=O)SC=O>>C=NC(=O)C=O.O=C=S  51  -9
C=NC(=O)C(=O)SC=O>>O=C=NCC=O.O=C=S  52  -30
C=NC(=O)C(=O)SC=O>>CN1C(=O)SC(=O)C1=O  57  -47